Isomers by computed energy, kcal/mol (gas phase, no zero-point energy; best shapes found; ±0.6 kcal/mol)

| isomer | energy |
|---|---|
| CC1=CC([SiH2]F)C=C1F | 0 |
| CC1=C(F)C=CC1[SiH2]F | 1 |
| CC1=C(F)CC([SiH2]F)=C1 | 2 |
| CC1=C(F)C([SiH2]F)C=C1 | 2 |
| CC1=C(F)C[C@@H]2[C@H]1[Si@@H]2F | 19 |
| CC1=C(F)[C@@H]2[C@H](C1)[Si@@H]2F | 19 |

| isomer | energy |
|---|---|
| CCN1CCC(C)C1 | 0 |
| C=CC(C)CNCC | 13 |
| CCN1C[C@@H](C)[C@H]1C | 15 |

| isomer | energy |
|---|---|
| CC(C)(NC=O)C(N)=O | 0 |
| CC(C)(/N=C/O)C(N)=O | 12 |
| CC1(C)NC(O)OC1=N | 21 |
| CC(C)(/N=C/O)C(=N)O | 25 |

| isomer | energy |
|---|---|
| BNC | 0 |
| [BH2-]1C[NH2+]1 | 26 |
| [BH3-][NH+]=C | 36 |

| isomer | energy |
|---|---|
| NCC1=C(O)[C@@H](O)[C@@H](N)S1 | 0 |
| N/C=C1/S[C@@](O)(CN)[C@@H]1O | 12 |
| N/C=C(\O)C(O)C(=S)CN | 15 |

| isomer | energy |
|---|---|
| CC(C(=O)C#CBr)P(Cl)Cl | 0 |
| CP(Cl)C(Cl)C(=O)C#CBr | 18 |
| CP(Cl)/C(Cl)=C(\O)C#CBr | 23 |
| CP(Cl)C1(Cl)C(=O)/C1=C\Br | 26 |